Computed reactions, easiest found (electronic energies, gas phase; reactants and products apart; closed-shell steps only)

C/C=C(F)/N=C\CO
→ CC/C(F)=N\C1CO1: ΔE 12 ± 2 kJ/mol, barrier 214 ± 2 kJ/mol
→ C=C/N=C(/F)C(C)O: ΔE -27 ± 2 kJ/mol, barrier 245 ± 2 kJ/mol

CC1CNN1C=O
→ C=CCN/N=C/O: ΔE 21 ± 2 kJ/mol, barrier 205 ± 2 kJ/mol
→ CC1CNN=CO1: ΔE -54 ± 2 kJ/mol, barrier 306 ± 2 kJ/mol

C/C=N\C(C)/N=C(/C)N
→ C=C[N-]C(C)NC(C)=[NH2+]: ΔE 171 ± 3 kJ/mol, barrier 179 ± 3 kJ/mol
→ C[C@H]1N=CC[C@](C)(N)N1: ΔE -27 ± 3 kJ/mol, barrier 182 ± 3 kJ/mol
→ C/C=N\C(C)=N\C(C)=N.[H][H]: ΔE 123 ± 3 kJ/mol, barrier 254 ± 3 kJ/mol

C=CCC(C)C(=N)CF
→ C=CCC(C)/C(N)=C\F: ΔE 21 ± 3 kJ/mol, barrier 277 ± 3 kJ/mol
→ C/C=C(\N)CF.C=C=C: ΔE 151 ± 3 kJ/mol, barrier 303 ± 3 kJ/mol
→ C[C@H]1C[C@@H](C)C(CF)=N1: ΔE -77 ± 3 kJ/mol, barrier 308 ± 3 kJ/mol
→ C[C@H]1CCC[C@@H](F)C1=N: ΔE -110 ± 3 kJ/mol, barrier 321 ± 9 kJ/mol
→ C[C@H]1C[C@@H](C)C(=N)[C@@H]1F: ΔE -89 ± 3 kJ/mol, barrier 367 ± 3 kJ/mol
→ C=CCC(C)C#N.CF: ΔE 28 ± 3 kJ/mol, barrier 430 ± 3 kJ/mol

C=CC(O)(O)F.CCN(S)CF
→ CCN(CF)SCCC(O)(O)F: ΔE -106 ± 4 kJ/mol, barrier 146 ± 4 kJ/mol
→ CCN(CF)SC(C)C(O)(O)F: ΔE -121 ± 4 kJ/mol, barrier 215 ± 4 kJ/mol

[CH2+][C@]1(C)C[C@H]1C
→ C[CH+]C1(C)CC1: ΔE -14 ± 1 kJ/mol, barrier 19 ± 1 kJ/mol
→ [CH2+]/C(C)=C/CC: ΔE -8 ± 1 kJ/mol, barrier 129 ± 1 kJ/mol